Lowest calculated barriers found (gas phase, no zero-point energy; reactants and products apart)

product, reaction energy, barrier (kcal/mol)

**C=C1COCN1.Cc1o[nH]soc1F**
CC1=NCOC1.Cc1o[nH]soc1F	-12.0 ± 1.0	21.0 ± 1.0
C[C@H]1ONSO[C@]1(F)CC1=NCOC1	-38.4 ± 1.0	32.5 ± 1.0
C=C1COCN1[C@]1(C)ONSO[C@H]1F	-26.3 ± 1.0	54.1 ± 1.0
Cc1on(CC2COCN2)soc1F	-19.2 ± 1.0	63.8 ± 1.1

* * *

**C[C@H]1O[C@]2(Cl)C[C@]12C**
C/C=C(\C)CC(=O)Cl	-38.8 ± 0.6	35.9 ± 0.6
CC1=C(Cl)C1.CC=O	+27.8 ± 0.6	67.1 ± 2.1